Calculated reactions, lowest barriers found (gas phase, electronic energies; products apart, ions in contact; closed-shell steps only)

From C=CC(F)(C#CC)NC

| product | barrier (kJ/mol) | reaction energy (kJ/mol) |
|---|---|---|
| C=C/C(C#CC)=N/C.F | 146 ± 3 | +28 ± 3 |
| C=C/C(C#CC)=[NH+]\C.[F-] | 158 ± 3 | +152 ± 3 |
| C=CC(F)=C=CC.C=N | 214 ± 3 | +91 ± 3 |
| C=C=C1[C@@H](C)[C@@]1(F)NC | 228 ± 3 | +70 ± 3 |
| C=C=C1[C@@H](C)[C@]1(F)NC | 231 ± 3 | +70 ± 3 |
| C=N.CC#C/C(F)=C/C | 254 ± 3 | +72 ± 3 |
| C=CC(F)(C#C[CH2-])[NH2+]C | 259 ± 3 | +224 ± 3 |
| C#CC.C=C/C(F)=N/C | 303 ± 3 | +51 ± 3 |
| C#CC.C=C/C(F)=N\C | 325 ± 3 | +64 ± 3 |

From C[C-]1[S+]2OC12O

| product | barrier (kJ/mol) | reaction energy (kJ/mol) |
|---|---|---|
| CC(=S)C(=O)O | 74 ± 9 | -190 ± 2 |
| CC(=C=O)SO | 249 ± 2 | -64 ± 2 |
| CC1SOC1=O | 256 ± 2 | -112 ± 2 |

From C[C@@H]1C(=S)C(N)=C(F)[C@H]1C

| product | barrier (kJ/mol) | reaction energy (kJ/mol) |
|---|---|---|
| CC1=C(F)C(N)=C(S)C1C | 293 ± 3 | +30 ± 3 |
| CC(=C=S)C(C)/C(F)=C/N | 323 ± 3 | +142 ± 3 |
| C[C@@H]1C(S)=C(N)[C@@]2(F)C[C@@H]12 | 346 ± 9 | +82 ± 3 |
| CC1=C(F)C(=[NH2+])[C@H]([S-])[C@H]1C | 383 ± 3 | +103 ± 3 |

From FC1C=C1S

| product | barrier (kJ/mol) | reaction energy (kJ/mol) |
|---|---|---|
| F.S=C1C=C1 | 167 ± 1 | +36 ± 2 |
| FC1(S)C=C1 | 191 ± 4 | +21 ± 1 |
| F/C=C/C=S | 229 ± 2 | -115 ± 2 |
| FCC=C=S | 229 ± 1 | -93 ± 1 |
| FC1=CC1=S.[H][H] | 307 ± 1 | +152 ± 1 |